Loss of ethylene, calculated (electronic energies, gas phase; products apart; closed-shell steps only; ±0.6 kcal/mol)

(barrier, reaction energy; kcal/mol)
C#C/C(OCC)=C(/C)O → C#CC(=O)C(C)O.C=C: 49, 14
CCOC1=CC1F → C=C.O=C1CC1F: 51, 12
CCC/C(Cl)=C\C=O → C=C.C=C(Cl)CC=O: 61, 31
CCN1C=CC=C(SC)C1 → C=C.CSC1=CCC=NC1: 61, 23
CCC(F)/C=C/COC → C=C.COCC/C=C\F: 64, 28
CCO[SiH](N)C(C)(C)C → C=C.CC(C)(C)[SiH](N)O: 71, 15